Calculated reactions, lowest barriers found (gas phase, electronic energies; reactants and products apart; closed-shell steps only)

Start: C=NCN(C)S.NC1=CNS1

| product | reaction energy (kJ/mol) | barrier (kJ/mol) | kind |
|---|---|---|---|
| CN(S)CNCC1NSC1=N | -124 ± 3 | 100 ± 3 | addition |
| CN(S)/C=N/CC1(N)CNS1 | -143 ± 3 | 146 ± 3 | addition |

Start: C#CC/C=C/C(C)=O.[CH2-][S+](C)C

| product | reaction energy (kJ/mol) | barrier (kJ/mol) | kind |
|---|---|---|---|
| C#CCC(/C=C(/C)O)C[S+]([CH2-])C | -52 ± 4 | 201 ± 4 | addition |

Start: CC/C=C(\Br)[C@H](C)[C@@H](C)SC

| product | reaction energy (kJ/mol) | barrier (kJ/mol) | kind |
|---|---|---|---|
| C=CC(C)/C(Br)=C/CC.CS | 104 ± 3 | 312 ± 3 | loss of methanethiol |
| CS[C@H](C)[C@@H](C)C1(Br)CCC1 | 19 ± 3 | 348 ± 9 |  |
| CC[C@H]1C[C@@H](SC)[C@@H](C)[C@@H]1Br | -67 ± 3 | 454 ± 3 |  |